Loss of isocyanic acid: 6 computed examples (gas phase, no zero-point energy; products apart; closed-shell steps only; ±0.6 kcal/mol)

(barrier, reaction energy; kcal/mol)
C[C@@H](S)[C@H](F)OC#N → C/C(S)=C/F.N=C=O: 40.6, -4.4
NC(=O)CC=C=CC=O → C=C/C=C\C=O.N=C=O: 58.5, 5.2
CS(=O)C=C=CCC(N)=O → C=C/C=C/S(C)=O.N=C=O: 60.8, 6.6
C=C=CCC(N)=O → C=C=CC.N=C=O: 84.9, 14.8
NC(=O)CC=C=CC=O → CC=C=CC=O.N=C=O: 86.2, 15.8
NC(=O)CC=C=C[SiH3] → CC=C=C[SiH3].N=C=O: 87.0, 16.0